Computed reactions and their energies (gas phase, no zero-point energy; reactants and products apart; closed-shell steps only; from a machine-learned potential)

reactant: S=C=C=C1OC[C@@H]2C[C@H]12
product: C=C1COC(=C=C=S)C1
reaction energy: -3.6 ± 0.7 kcal/mol

reactant: S=C=C=C1OC[C@@H]2C[C@H]12
product: S=C=CC1=CCC=CO1
reaction energy: -15.3 ± 0.7 kcal/mol

reactant: S=C=C=C1OC[C@@H]2C[C@H]12
product: SC#CC1=C2CC2CO1
reaction energy: 48.5 ± 0.7 kcal/mol

reactant: S=C=C=C1OC[C@@H]2C[C@H]12
product: C1#CC2=CCC(CO2)S1
reaction energy: 60.8 ± 0.6 kcal/mol

reactant: S=C=C=C1OC[C@@H]2C[C@H]12
product: S=C=C=C1C=CCCO1
reaction energy: -9.1 ± 0.6 kcal/mol


reactant: CC/C(C=S)=C(\N)CN
product: CCC(=C/S)/C(N)=C/N
reaction energy: 7.2 ± 0.7 kcal/mol

reactant: CC/C(C=S)=C(\N)CN
product: CC/C(=C\S)C(=N)CN
reaction energy: 5.9 ± 0.6 kcal/mol

reactant: CC/C(C=S)=C(\N)CN
product: C.C=C(C=S)C(=N)CN
reaction energy: 26.3 ± 0.6 kcal/mol

reactant: CC/C(C=S)=C(\N)CN
product: CCC(C=S)C(=N)CN
reaction energy: 8.6 ± 0.6 kcal/mol


reactant: CCCNC(S)CC
product: CCC[NH2+]C([S-])CC
reaction energy: 17.7 ± 0.6 kcal/mol

reactant: CCCNC(S)CC
product: CC/C=N/CCC.S
reaction energy: 13.9 ± 0.6 kcal/mol

reactant: CCCNC(S)CC
product: CC.CCCNC=S
reaction energy: 4.4 ± 0.6 kcal/mol

reactant: CCCNC(S)CC
product: CCCNC(C)CS
reaction energy: 0.6 ± 0.6 kcal/mol


reactant: CO/N=C1/NS1.NC(C=O)OO
product: CO/N=C1\SN1[C@@H](O)[C@@H](N)OO
reaction energy: -18.2 ± 0.8 kcal/mol


reactant: CC(C)(N)SN1CCO1
product: C=NSC(C)(C)N.C=O
reaction energy: -24.6 ± 0.6 kcal/mol

reactant: CC(C)(N)SN1CCO1
product: CC(C)=N.OCCN=S
reaction energy: -9.3 ± 2.1 kcal/mol


reactant: CC(=O)CN=C=[S+]C(C)=O
product: CC(=O)[S+]=C=N/C=C(/C)O
reaction energy: 3.3 ± 0.7 kcal/mol

reactant: CC(=O)CN=C=[S+]C(C)=O
product: CC(=O)[S+]=C=N/C=C(\C)O
reaction energy: 2.6 ± 0.7 kcal/mol